Calculated reactions, lowest barriers found (electronic energies, gas phase; products in contact; closed-shell steps only; machine-learned potential)

**C[C+](Br)CO**
  CC(Br)C=[OH+]   barrier 32 ± 2 kJ/mol   reaction energy -64 ± 2 kJ/mol
  C[C@@H]1[Br+][C@@H]1O   barrier 36 ± 2 kJ/mol   reaction energy -67 ± 2 kJ/mol
  C=CBr.C=[OH+]   barrier 148 ± 2 kJ/mol   reaction energy 70 ± 2 kJ/mol
  OCC1C[Br+]1   barrier 148 ± 2 kJ/mol   reaction energy -1 ± 2 kJ/mol


**CC(=O)C[C+](C)c1ccc(Cl)cc1**
  CC(C)(CC#[O+])c1ccc(Cl)cc1   barrier 232 ± 4 kJ/mol   reaction energy 18 ± 4 kJ/mol


**C=C(C)C[C+](C)COC**
  C=[O+]CC(C)CC(=C)C   barrier 112 ± 2 kJ/mol   reaction energy 5 ± 2 kJ/mol
  C=C([CH2+])CC(C)COC   barrier 133 ± 2 kJ/mol   reaction energy 71 ± 2 kJ/mol
  [CH2+]/C(C)=C(/CC)COC   barrier 150 ± 2 kJ/mol   reaction energy -9 ± 2 kJ/mol
  C=C(C)C(=C)C[O+](C)C   barrier 405 ± 3 kJ/mol   reaction energy 11 ± 2 kJ/mol